Partners for CC(=O)OCC(F)F: lowest calculated barriers found (electronic energies, gas phase; reactants and products apart; closed-shell steps only; machine-learned potential)

- hydroxyborane → CC(OBO)OCC(F)F (barrier 16.0 ± 0.7 kcal/mol, reaction energy -35.0 ± 0.7 kcal/mol)
- hydrogen chloride → CC(O)(Cl)OCC(F)F (barrier 25.0 ± 0.7 kcal/mol, reaction energy +5.7 ± 0.6 kcal/mol)
- ozone → CC(=O)OC(OOO)C(F)F (barrier 28.5 ± 2.2 kcal/mol, reaction energy -44.7 ± 0.8 kcal/mol)
- hydrogen fluoride → CC(O)(F)OCC(F)F (barrier 32.8 ± 0.7 kcal/mol, reaction energy +1.8 ± 0.6 kcal/mol)
- hydroxylamine → CC(=O)NO.OCC(F)F (barrier 33.8 ± 0.7 kcal/mol, reaction energy 0.0 ± 0.7 kcal/mol)
- ethanol → CCOC(C)=O.OCC(F)F (barrier 38.8 ± 0.8 kcal/mol, reaction energy -2.6 ± 0.8 kcal/mol)
- furan → C[C@]1(OCC(F)F)O[C@H]2C=C[C@@H]1O2 (barrier 41.0 ± 0.9 kcal/mol, reaction energy +20.9 ± 0.9 kcal/mol)
- water → CC(O)(O)OCC(F)F (barrier 42.5 ± 0.7 kcal/mol, reaction energy +3.3 ± 0.6 kcal/mol)
- 1-methoxybutadiene → COC=C=CCC(C)(O)OCC(F)F (barrier 59.3 ± 1.0 kcal/mol, reaction energy +17.8 ± 1.0 kcal/mol)